[R]CC(=O)C=C with ozone ([3+2] cycloaddition): computed barriers against R (electronic energies, gas phase; relative to separate molecules; lowest routes found)

R = cyanomethyl: C=CC(=O)CCC#N.O=[O+][O-] → N#CCCC(=O)C1COOO1

barrier, eV
C=CC(=O)Cc1ccc(C)cc1.O=[O+][O-] → Cc1ccc(CC(=O)C2COOO2)cc1: 0.07 ± 0.03
C=CC(=O)CS.O=[O+][O-] → O=C(CS)C1COOO1: 0.07 ± 0.03
C=CC(=O)CCC.O=[O+][O-] → CCCC(=O)C1COOO1: 0.08 ± 0.02
C=CC(=O)CC(=O)OC.O=[O+][O-] → COC(=O)CC(=O)C1COOO1: 0.11 ± 0.02
C=CCC(=O)C=C.O=[O+][O-] → C=CCC(=O)C1COOO1: 0.14 ± 0.02
C=CC(=O)CC.O=[O+][O-] → CCC(=O)C1COOO1: 0.15 ± 0.02
C=CC(=O)CCOC.O=[O+][O-] → COCCC(=O)C1COOO1: 0.17 ± 0.02
C=CC(=O)CC=O.O=[O+][O-] → O=CCC(=O)C1COOO1: 0.18 ± 0.02
C=CC(=O)C[Si](C)(C)C.O=[O+][O-] → C[Si](C)(C)CC(=O)C1COOO1: 0.19 ± 0.04
C=CC(=O)CCC#N.O=[O+][O-] → N#CCCC(=O)C1COOO1: 0.19 ± 0.03